Calculated reaction path (gas phase, no zero-point energy; machine-learned potential, ±0.8 kcal/mol)

C[C@H](N)CC(=O)[C@](N)(Cl)CS → CC(N)CC(=O)C(=N)CS.Cl (loss of hydrogen chloride)

Start (Å)
C -0.1 -2.0 1.8
C 0.6 -0.7 1.9
N 0.6 -0.0 3.2
C 0.1 0.3 0.9
C 0.3 -0.0 -0.6
O 1.1 -0.8 -0.9
C -0.6 0.7 -1.6
N -0.8 2.0 -1.3
Cl -2.2 -0.3 -1.5
C -0.1 0.5 -3.0
S 1.5 1.3 -3.4
H -1.1 -1.9 2.1
H 0.3 -2.7 2.5
H -0.1 -2.4 0.8
H 1.7 -0.8 1.6
H 1.1 -0.7 3.8
H -0.3 0.0 3.5
H 0.5 1.3 1.0
H -1.0 0.5 1.1
H -1.2 2.2 -0.4
H -1.4 2.5 -2.0
H -0.9 0.9 -3.7
H -0.1 -0.6 -3.2
H 2.2 0.3 -2.8

Saddle point (Å), 24.4 kcal/mol above the start
C -0.1 -1.9 1.8
C 0.7 -0.7 1.7
N 0.9 0.0 3.0
C 0.1 0.4 0.8
C 0.1 -0.1 -0.7
O 0.8 -1.0 -1.1
C -0.5 0.8 -1.7
N -1.4 1.6 -1.4
Cl -2.6 -0.8 -0.5
C 0.1 0.8 -3.1
S 1.7 1.6 -3.0
H -1.1 -1.7 2.2
H 0.3 -2.6 2.5
H -0.2 -2.4 0.9
H 1.7 -0.9 1.4
H 1.4 -0.6 3.7
H 0.0 0.2 3.4
H 0.8 1.3 0.8
H -0.9 0.6 1.1
H -2.0 1.4 -0.6
H -1.9 2.2 -2.1
H -0.5 1.3 -3.8
H 0.2 -0.3 -3.4
H 2.3 0.5 -2.5

Product (Å), +8.0 kcal/mol from the start
C -0.0 -2.0 1.6
C 0.8 -0.8 1.7
N 0.8 -0.2 3.0
C 0.3 0.3 0.7
C 0.4 -0.0 -0.7
O 1.2 -0.8 -1.1
C -0.4 0.8 -1.7
N -1.5 1.3 -1.4
Cl -3.6 0.7 0.9
C 0.2 0.8 -3.1
S 1.8 1.8 -3.1
H -1.1 -1.8 1.8
H 0.3 -2.8 2.3
H -0.0 -2.5 0.6
H 1.8 -1.0 1.4
H 1.2 -0.8 3.7
H -0.1 0.0 3.3
H 0.8 1.2 0.9
H -0.8 0.5 0.9
H -2.7 1.0 0.0
H -1.9 1.8 -2.2
H -0.5 1.3 -3.8
H 0.4 -0.2 -3.5
H 2.5 0.9 -2.6

Changing bonds at start, saddle and product (Å; atoms numbered as listed): C7–Cl9 1.88, 2.86, 4.16; N8–H20 1.01, 1.03, 1.86; Cl9–H20 2.92, 2.26, 1.31